Calculated barriers (gas phase, no zero-point energy; closed-shell steps only)

reaction, barrier (kcal/mol)
CC(C)(C)/C=C(\F)C1CC1>>C=CC/C(F)=C/C(C)(C)C  63.0 ± 2.1
CC(C)(C)/C=C(\F)C1CC1>>CC(C)(C)C=C=C1CC1.F  78.3 ± 0.7
CC(C)(C)/C=C(\F)C1CC1>>CC(C)(C)/C=C1/CCC1F  85.1 ± 0.7